Calculated reactions, lowest barriers found (electronic energies, gas phase; reactants and products apart; closed-shell steps only; from a machine-learned potential, ±0.6 kcal/mol)

Start: C=C1CC(=S)C1(N)SC
→ C=C1CC(S)=C1N.C=S: activation energy 33.1 kcal/mol   energy change 26.8 kcal/mol
→ C=S.CC1=C(N)C(=S)C1: activation energy 41.9 kcal/mol   energy change 17.3 kcal/mol
→ C=C1[C@@H]2S[C@@H]2[C@@]1(N)SC: activation energy 51.9 kcal/mol   energy change 3.6 kcal/mol


Start: CCN1CC(C)C1=N
→ C=CC.CCN=C=N: activation energy 61.4 kcal/mol   energy change 18.9 kcal/mol
→ CCNCC(C)C#N: activation energy 75.6 kcal/mol   energy change -10.8 kcal/mol
→ C=C.CC1CNC1=N: activation energy 86.3 kcal/mol   energy change 24.7 kcal/mol
→ CCCN(C#N)CC: activation energy 88.2 kcal/mol   energy change -5.3 kcal/mol
→ CCN1CC(C)=C1N: activation energy 90.2 kcal/mol   energy change 15.8 kcal/mol


Start: S=C(Cl)OB1CC1
→ ClB1CC1.O=C=S: activation energy 6.9 kcal/mol   energy change -20.1 kcal/mol
→ C=CBOC(=S)Cl: activation energy 50.8 kcal/mol   energy change -18.4 kcal/mol


Start: C=C(O)COC.CN(C)CC=S
→ COCC(=O)CSCCN(C)C: activation energy 18.7 kcal/mol   energy change -30.4 kcal/mol
→ COCC(C)(O)S/C=C/N(C)C: activation energy 29.5 kcal/mol   energy change -28.2 kcal/mol